Computed reactions, easiest found (electronic energies, gas phase; reactants and products apart; ±0.7 kcal/mol)

reactant: C#CC/C=C/N(C)C.C=COC
product: C#C/C=C\[C@@H]([C@H](C)OC)N(C)C
barrier: 37.1 kcal/mol
reaction energy: -19.3 kcal/mol

reactant: C=COC.CN(C)/C=C/[SiH3]
product: COCC[SiH2]/C=C/N(C)C
barrier: 53.2 kcal/mol
reaction energy: -27.2 kcal/mol

reactant: C=COC.CN(C)/C=C/[SiH3]
product: CO/C=C/C([SiH3])[CH-][NH+](C)C
barrier: 68.3 kcal/mol
reaction energy: 39.2 kcal/mol

reactant: C=COC.CN(C)/C=C/[SiH3]
product: CO[C@@H]1C[SiH2]C[C@H]1N(C)C
barrier: 71.3 kcal/mol
reaction energy: -35.7 kcal/mol

reactant: C=COC.CN(C)/C=C/[SiH3]
product: C.C=CO[SiH2]/C=C/N(C)C
barrier: 72.2 kcal/mol
reaction energy: -44.1 kcal/mol

reactant: C=COC.CN(C)/C=C/[SiH3]
product: COC(C)CN(C)/C=C/[SiH3]
barrier: 88.3 kcal/mol
reaction energy: -22.9 kcal/mol